Loss of hydrogen, calculated (electronic energies, gas phase; products apart; closed-shell steps only; ±2 kJ/mol)

barrier, reaction energy in kJ/mol
CC(C)[SiH2]N=N → CC(C)[SiH]=[N+]=[N-].[H][H]: 166, +55
C=C(C)C/C=[NH+]/[BH2-]O → C=C(C)C/C=N/BO.[H][H]: 193, +14
CC(O)=C=N → C=C(O)C#N.[H][H]: 269, +23
CCBOC → C/C=B/OC.[H][H]: 291, +246
N/C=C(\N)C(O)O → N/C=C(\N)C(=O)O.[H][H]: 333, +8
C/C(=C/O)CCN → CC(=C=O)CCN.[H][H]: 398, +137